Ring opening, calculated (gas phase, no zero-point energy)

barrier, reaction energy in kJ/mol
FSC1=C(Br)C1 → C=C(Br)[C]SF: 42 ± 2, -74 ± 2
CCC1=C=CN=NC1 → C=N/N=C\C#CCC: 85 ± 3, -59 ± 2
CC(CC1=CNO1)N(C)O → CC(CC(=O)C=N)N(C)O: 89 ± 3, -247 ± 3
CSC1=C(C)C(SC)N1C → C/N=C(SC)/C(C)=C/SC: 96 ± 3, -59 ± 3
CN1ON=C1F → C/N=C(\F)N=O: 100 ± 9, -115 ± 2
C=NC(=C=S)C1=COC1 → C=NC(=C=S)C(=C)C=O: 114 ± 3, -124 ± 3
CC(C)C1=C(F)CO1 → C=C(F)C(=O)C(C)C: 119 ± 2, -138 ± 2
CN1ON=C1F → C/N=C(/F)N=O: 125 ± 9, -99 ± 9
C[C@@H]1C=N[C@@H]1OO → C/C=C\N=C\OO: 129 ± 2, -66 ± 2
COC(=O)[C@@H]1C[C@H]1/C=C\c1cccs1 → CO/C([O-])=C/C/C=C\C=C1/C=CC=[S+]1: 190 ± 10, +189 ± 9